Isomers by computed energy, kcal/mol (gas phase, no zero-point energy; best shapes found; ±0.6 kcal/mol)

C/C=C(/CCC)C(N)=S  0.0
C/C=C(/CCC)C(=N)S  11.3
CCCC1(CC)SC1=N  13.2
C=C/C(CCC)=C(/N)S  14.2
C=C[C@@]1(CCC)S[C@@H]1N  15.9